Calculated reaction energies (gas phase, no zero-point energy; products apart; ±2 kJ/mol)

reactant: O[C@H:1]1[CH2:2][Si@H:3]1OC#CF
product: O[CH2:1][Si:3](OC#CF)=[CH2:2]
bonds: broken C1-C2, Si3-H4; formed C1-H4
reaction energy: 9 kJ/mol

* * *

reactant: C[C@]1(Cl)C[PH:1][C@:2]1(C)[NH2:3]
product: CC1(Cl)C[P:1]=[C:2]1C.[NH3:3]
bonds: broken P1-H4, C2-N3; formed N3-H4
reaction energy: 53 kJ/mol

reactant: C[C@]1(N)P[CH2:3][C@:1]1(C)[Cl:2]
product: CC1(N)P[CH:3]=[C:1]1C.[ClH:2]
bonds: broken C1-Cl2, C3-H4; formed Cl2-H4
reaction energy: 93 kJ/mol

reactant: C[C@@:1]1(Cl)CP[C@@:2]1(C)[NH2:3]
product: C[CH:1](Cl)CP[C:2](C)=[NH:3]
bonds: broken C1-C2, N3-H4; formed C1-H4
reaction energy: 8 kJ/mol